Loss of ammonia, calculated barrier and reaction energy (gas phase, electronic energies; products apart; closed-shell steps only)

barrier, reaction energy in kJ/mol
NC(CCl)NS | N.S/N=C/CCl | 211 ± 2 | 59 ± 2
CN(C=N)C(C)(N)CCN | C/C(=C/CN)N(C)C=N.N | 317 ± 3 | 65 ± 3
NC1=C(Br)N(N)CC1 | N.NC1=CCN=C1Br | 183 ± 9 | -77 ± 2
COC(=N)N(C)N | C=NC(=N)OC.N | 297 ± 2 | -19 ± 2
CN(C=N)C(C)(N)CCN | C=CC(C)(N)N(C)C=N.N | 306 ± 3 | 69 ± 3
C=C(CCN)C(C)(N)O | C=CC(=C)C(C)(N)O.N | 278 ± 3 | 50 ± 3
CS[C@](N)(F)[C@H](C)CF | CS/C(F)=C(/C)CF.N | 318 ± 3 | 84 ± 3
C=C(CCN)C(C)(N)O | C=C(CCN)C(C)=O.N | 167 ± 3 | 13 ± 3
CCC(N)(CCCO)ON | C/C=C(/CCCO)ON.N | 339 ± 3 | 89 ± 3
C=CCC(N)(O)C(=C)CCC | C=CCC(=O)C(=C)CCC.N | 170 ± 3 | 18 ± 3
NC1=C(Br)N(N)CC1 | N.NC1=C(Br)N=CC1 | 288 ± 2 | -58 ± 2
CN(CO)C(N)N | CN(C=N)CO.N | 242 ± 2 | 15 ± 2